Calculated reaction path (gas phase, electronic energies; machine-learned potential, ±0.6 kcal/mol)

CC(=O)C(C[SiH3])C(=O)O → C/C(O)=C\C[SiH3].O=C=O (loss of carbon dioxide)

Reactant (Å):
C -0.036 1.081 0.046
C 0.239 -0.411 0.187
C -0.473 -0.995 1.419
O -1.137 -0.322 2.156
O -0.278 -2.298 1.635
Si 0.848 2.170 1.301
C -0.089 -1.285 -1.028
C -0.760 -0.678 -2.222
O 0.205 -2.465 -0.997
H 0.296 1.426 -0.936
H -1.107 1.270 0.112
H 1.307 -0.594 0.358
H 0.143 -2.684 0.845
H 0.517 1.832 2.693
H 0.491 3.575 1.024
H 2.305 2.002 1.100
H -0.075 0.005 -2.724
H -1.053 -1.467 -2.906
H -1.627 -0.093 -1.915

Transition state (Å), 25 kcal/mol above it:
C -0.055 1.154 0.059
C 0.297 -0.315 0.129
C -0.563 -1.158 1.483
O -1.264 -0.396 2.083
O -0.188 -2.331 1.529
Si 0.778 2.198 1.380
C -0.005 -1.165 -0.961
C -0.720 -0.739 -2.192
O 0.283 -2.423 -0.887
H 0.234 1.579 -0.907
H -1.136 1.276 0.162
H 1.275 -0.547 0.551
H 0.350 -2.621 0.118
H 0.405 1.783 2.740
H 0.412 3.612 1.165
H 2.243 2.056 1.220
H 0.023 -0.459 -2.941
H -1.309 -1.564 -2.582
H -1.344 0.128 -2.000

Product (Å), at 0 kcal/mol:
C 0.018 1.285 0.046
C 0.447 -0.158 -0.032
C -1.363 -1.691 1.935
O -2.155 -0.844 1.919
O -0.580 -2.547 1.970
Si 0.995 2.253 1.315
C 0.145 -1.000 -1.027
C -0.638 -0.678 -2.252
O 0.527 -2.314 -1.031
H 0.124 1.785 -0.919
H -1.040 1.366 0.320
H 1.037 -0.557 0.789
H 0.931 -2.523 -0.185
H 0.839 1.615 2.640
H 0.507 3.643 1.391
H 2.432 2.262 0.975
H -0.051 -0.914 -3.139
H -1.541 -1.287 -2.286
H -0.918 0.370 -2.280

Bond lengths, start to saddle to product (Å; atoms in order): C2-C3 1.54, 1.81, 3.08; O5-H13 0.97, 1.54, 2.63; O9-H13 1.86, 1.03, 0.96


CC#CC(Cl)NC(C)=N → CC#C/C=N/C(C)=N.Cl (loss of hydrogen chloride)

Reactant (Å):
C -3.726 -1.202 -0.798
C -2.383 -1.015 -0.262
C -1.275 -0.866 0.188
C 0.061 -0.672 0.719
Cl -0.073 -0.403 2.540
N 0.725 0.383 0.062
C 2.084 0.637 0.222
C 2.537 1.879 -0.482
N 2.916 -0.077 0.870
H -4.082 -2.210 -0.590
H -3.732 -1.053 -1.876
H -4.419 -0.494 -0.348
H 0.650 -1.583 0.650
H 0.146 1.149 -0.234
H 2.231 1.870 -1.528
H 3.617 1.948 -0.416
H 2.097 2.757 -0.007
H 2.471 -0.851 1.357

Transition state (Å), 31 kcal/mol above it:
C -3.804 -1.349 -0.377
C -2.382 -1.163 -0.157
C -1.213 -0.929 0.050
C 0.146 -0.723 0.301
Cl -0.647 1.784 1.449
N 0.851 0.161 -0.340
C 2.241 0.415 -0.042
C 2.564 1.866 -0.022
N 3.072 -0.509 0.181
H -4.130 -2.322 -0.019
H -4.040 -1.258 -1.435
H -4.344 -0.574 0.165
H 0.670 -1.371 0.992
H 0.301 0.949 -0.688
H 2.364 2.304 -1.002
H 3.612 1.994 0.225
H 1.913 2.360 0.702
H 2.666 -1.438 0.082

Product (Å), at 8 kcal/mol:
C -3.764 -1.457 -0.011
C -2.329 -1.234 0.105
C -1.144 -1.020 0.191
C 0.253 -0.790 0.322
Cl -0.896 2.599 -1.399
N 0.814 0.238 -0.194
C 2.222 0.372 -0.045
C 2.631 1.689 0.527
N 3.073 -0.494 -0.423
H -4.039 -2.425 0.400
H -4.068 -1.420 -1.055
H -4.304 -0.681 0.529
H 0.835 -1.523 0.884
H -0.206 1.594 -0.928
H 2.270 2.491 -0.116
H 3.712 1.733 0.605
H 2.178 1.833 1.508
H 2.606 -1.304 -0.831

Changing bonds at start, saddle and product (Å; atoms numbered as listed): C4-Cl5 1.85, 2.87, 3.97; N6-H14 1.01, 1.02, 1.85; Cl5-H14 3.19, 2.48, 1.31


CNC1N=C1C#N → C/N=C/C(=N)C#N

Reactant (Å):
C -0.713 1.293 1.329
N -0.294 -0.011 0.826
C -0.333 -0.124 -0.571
N 0.886 0.349 -1.441
C 0.634 -0.885 -1.309
C 1.189 -2.137 -1.677
N 1.607 -3.181 -1.956
H -1.753 1.461 1.055
H -0.111 2.117 0.938
H -0.651 1.289 2.414
H 0.607 -0.281 1.191
H -1.297 0.092 -1.012

Transition state (Å), 17 kcal/mol above it:
C -0.933 1.269 1.335
N 0.035 0.386 0.718
C -0.154 -0.311 -0.367
N 1.865 0.093 -1.390
C 0.989 -0.782 -1.181
C 0.881 -2.114 -1.783
N 0.786 -3.175 -2.240
H -1.919 1.050 0.938
H -0.678 2.307 1.119
H -0.938 1.115 2.409
H 1.012 0.494 0.972
H -1.175 -0.354 -0.741

Product (Å), at -28 kcal/mol:
C -1.247 1.276 1.216
N -0.042 0.751 0.609
C -0.162 -0.225 -0.188
N 2.245 -0.321 -0.684
C 1.068 -0.781 -0.828
C 0.859 -1.940 -1.675
N 0.610 -2.860 -2.331
H -2.154 0.758 0.891
H -1.324 2.333 0.973
H -1.152 1.198 2.298
H 2.187 0.486 -0.056
H -1.117 -0.692 -0.439

Changing bonds at start, saddle and product (Å; atoms numbered as listed): N2-H11 1.01, 1.01, 2.34; C3-N4 1.57, 2.30, 2.46; N4-H11 2.72, 2.54, 1.02